Isomers by computed energy, kcal/mol (gas phase, electronic energies; best shapes found; from a machine-learned potential)

| isomer | energy |
|---|---|
| O=C(CO)C(S)P(F)Cl | 0.0 |
| OC/C(O)=C(\S)P(F)Cl | 7.3 ± 0.6 |
| O/C=C(/O)C(S)P(F)Cl | 12.7 ± 0.6 |
| O[C@@]1([C@H](S)P(F)Cl)CO1 | 21.0 ± 0.6 |
| OCC(O)=P(F)(Cl)C=S | 50.1 ± 2.1 |

---

| isomer | energy |
|---|---|
| C=N/N=C(\CNCC)NN | 0.0 |
| CCNCC1(/N=N\C)NN1 | 29.9 ± 0.7 |
| CCNC[C-](/N=N\C)[NH+]=N | 31.9 ± 0.7 |
| CCN1CC2(NN2)NN1C | 34.8 ± 0.7 |

---

| isomer | energy |
|---|---|
| C=C(SC)C(C)=O | 0.0 |
| C=C(O)C(=C)SC | 9.1 ± 0.5 |
| CSC1=C(C)OC1 | 23.6 ± 0.5 |
| C=[S+]/C(C)=C(/C)[O-] | 23.7 ± 0.5 |

---

| isomer | energy |
|---|---|
| C[BH-]1[O+]=COCC1C | 0.0 |
| CB1[C@@H](C)CO[C@@H]1O | 11.8 ± 0.6 |
| CBC(O)O/C=C/C | 36.1 ± 0.6 |
| C[B-]1=C(C)C[OH+]C1O | 55.2 ± 0.6 |

---

| isomer | energy |
|---|---|
| CPCC(N)=O | 0.0 |
| CP(C)C(=N)O | 10.1 ± 0.4 |
| CPCC(=N)O | 12.6 ± 0.4 |
| CP1CC1(N)O | 27.4 ± 0.4 |

---

| isomer | energy |
|---|---|
| C=C1C=C(C)C1=O | 0.0 |
| C=C=CC(C)=C=O | 14.2 ± 0.3 |
| C#CC1C(C)=C1O | 54.0 ± 0.3 |
| C#CCOC#CC | 59.5 ± 0.3 |